Lowest calculated barriers found (gas phase, no zero-point energy; products in contact; machine-learned potential)

# C=C(CC[O-])SC
* C=C(CCO)S[CH2-], activation energy 6.7 ± 0.5 kcal/mol, reaction energy 6.3 ± 0.5 kcal/mol  ([1,6] hydrogen shift)
* [CH-]=C(CCO)SC, activation energy 15.8 ± 0.5 kcal/mol, reaction energy 13.3 ± 0.5 kcal/mol  ([1,5] hydrogen shift)
* CS[C-]1CCOC1, activation energy 17.3 ± 0.5 kcal/mol, reaction energy 10.6 ± 0.5 kcal/mol  (ring closure (ring of 5))
* C=C([CH-]CO)SC, activation energy 32.0 ± 0.5 kcal/mol, reaction energy 4.0 ± 0.5 kcal/mol  ([1,3] hydrogen shift)
* C=C=C.C=O.C[S-], activation energy 38.0 ± 0.5 kcal/mol, reaction energy 28.7 ± 0.5 kcal/mol
* C=C([S-])CCOC, activation energy 49.2 ± 0.5 kcal/mol, reaction energy -20.8 ± 0.5 kcal/mol  ([1,5] shift of a group)

# C=C(CC[O-])OC(F)(F)F
* C#CCCO.[O-]C(F)(F)F, activation energy 8.8 ± 0.7 kcal/mol, reaction energy -23.6 ± 0.7 kcal/mol
* FC(F)(F)O[C-]1CCOC1, activation energy 15.1 ± 0.7 kcal/mol, reaction energy 6.9 ± 0.7 kcal/mol  (ring closure (ring of 5))
* C=C=C.C=O.[O-]C(F)(F)F, activation energy 23.1 ± 0.7 kcal/mol, reaction energy -4.6 ± 0.7 kcal/mol
* C=C([CH-]CO)OC(F)(F)F, activation energy 29.0 ± 0.7 kcal/mol, reaction energy -1.0 ± 0.7 kcal/mol  ([1,3] hydrogen shift)
* C=C1CCO1.[O-]C(F)(F)F, activation energy 29.4 ± 0.7 kcal/mol, reaction energy -28.1 ± 0.7 kcal/mol
* C=C1CCOC(F)(F)O1.[F-], activation energy 35.0 ± 0.7 kcal/mol, reaction energy -25.4 ± 0.7 kcal/mol  (loss of fluoride)

# C#CC([O-])CC(=C)[N+](=O)[O-]
* C#CC1CC(=[N+]([O-])[O-])CO1, activation energy 9.8 ± 0.7 kcal/mol, reaction energy -15.4 ± 0.7 kcal/mol  (ring closure (ring of 5))
* C#CC(=O)CC(=C)N=O.[OH-], activation energy 29.1 ± 2.1 kcal/mol, reaction energy 2.9 ± 0.7 kcal/mol  (loss of hydroxide)
* C#CC=O.C=C=C.O=N[O-], activation energy 33.9 ± 0.7 kcal/mol, reaction energy 20.1 ± 0.7 kcal/mol
* C=C(C/C(C=O)=C\[O-])N=O, activation energy 48.4 ± 2.1 kcal/mol, reaction energy -74.7 ± 0.7 kcal/mol